Calculated reaction energies (gas phase, no zero-point energy; reactants and products apart; closed-shell steps only; from a machine-learned potential, ±3 kJ/mol)

reaction, reaction energy (kJ/mol)
CNC.FC(F)(F)C1C=CCC1 -> CN(C)[C@H]1CC[C@@H](C(F)(F)F)C1 | -83
CNC.FC(F)(F)C1C=CCC1 -> CN(C)[C@H]1CC[C@H](C(F)(F)F)C1 | -85
CNC.FC(F)(F)C1C=CCC1 -> CNC[C@H]1CC[C@H](C(F)(F)F)C1 | -100
C=CSC(C)(C)OCNS -> C=C(C)OCNS.CC=S | 68
C=CSC(C)(C)OCNS -> CC(C)=O.S=CCCNS | 10
C=CSC(C)(C)OCNS -> C=C(C)OCNS.C=CS | 79
C=CSC(C)(C)OCNS -> C=CSC(C)(C)O.C=NS | 49
C=CSC(C)(C)OCNS -> C=CSC(=C)C.OCNS | 74
CC(C)=C(C#N)NNC(O)F -> CC(C)=C(C#N)NNC=O.F | -4
CC(C)=C(C#N)NNC(O)F -> CC(C)C(=N)C#N.N=C(O)F | -49
CC(C)=C(C#N)NNC(O)F -> CC(C)=C(C#N)N/N=C\F.O | 58
CC(=C/N)/C=N/S -> C/C(C=N)=C/NS | 14
CC(=C/N)/C=N/S -> CC1=CN(S)C1N | 97
CC(=C/N)/C=N/S -> C/C(C=[NH2+])=C\N[S-] | 24
CNC(N)CC(C)(C)C -> CC(C)(C)CC=N.CN | 62
CNC(N)CC(C)(C)C -> C/N=C/N.CC(C)(C)C | 23
C=C[SiH2]C(C=C)CC -> CC/C=C/CCC=[SiH2] | 101
C=C[SiH2]C(C=C)CC -> C=C/C=C/C.CC=[SiH2] | 182
C=C[SiH2]C(C=C)CC -> C=C.C=C[SiH2]/C=C/C | 97
C=C[SiH2]C(C=C)CC -> CCC1=CCC(C)[SiH2]1 | -82
C=C[SiH2]C(C=C)CC -> C=CC(CC)[SiH]1CC1 | 34
C=C[SiH2]C(C=C)CC -> C=C[SiH2]C1CCCC1 | -59
C/C=C1\CC=NCOC1 -> C=C(CC)C/C=N\C=O | -29
C/C=C1\CC=NCOC1 -> C=C[C@]12COCN[C@H]1C2 | 45
C=N[C@H](C(=C)Br)[C@@H](C)O -> C#N.C/C(Br)=C/C(C)O | 5
C=N[C@H](C(=C)Br)[C@@H](C)O -> C=C(Br)/C=N/C.CC=O | 61
C=N[C@H](C(=C)Br)[C@@H](C)O -> C=C(Br)[C@H]1NCO[C@@H]1C | -35
C=N[C@H](C(=C)Br)[C@@H](C)O -> C=C(Br)/C=N/C.C=CO | 100
C=N[C@H](C(=C)Br)[C@@H](C)O -> Br.C=C=C(N=C)C(C)O | 130
C=N[C@H](C(=C)Br)[C@@H](C)O -> C=CC(N=C)C(=C)Br.O | 76
C[C@H]1OC[C@H](S)[C@@]1(C)N -> C[C@@H](OCC=S)[C@H](C)N | 84
C[C@H]1OC[C@H](S)[C@@]1(C)N -> CO[C@H](C)[C@](C)(N)C=S | 73
C=P(C)(C)C.SC1C=CCC1 -> C=P(C)(C)C[C@H]1CC[C@H](S)C1 | -82
C1=C[C@H]([C@@H]2CO2)CC1.c1ccoc1 -> C1=C[C@@H]2O[C@H]1[C@H]1[C@@H]2CC[C@H]1[C@@H]1CO1 | -43
C1=C[C@H]([C@@H]2CO2)CC1.c1ccoc1 -> C1=CO[C@@H]([C@H]2C=C([C@@H]3CO3)CC2)C1 | -41
C1=C[C@H]([C@@H]2CO2)CC1.c1ccoc1 -> C1=C[C@H](C2=C[C@H]([C@@H]3CO3)CC2)OC1 | -25
C=C(COC(C)NO)OC -> C/C=N\O.C=C(CO)OC | 27
C=C(COC(C)NO)OC -> C=C(COC(C)=N)OC.O | -137
C=C(COC(C)NO)OC -> C/C=N\O.C=C(C=O)OC.[H][H] | 125